Lowest calculated barriers found (electronic energies, gas phase; products apart; closed-shell steps only; from a machine-learned potential, ±0.03 eV)

reactant: CC(C)(C(=O)F)C(N)N
product: CC(C)=C(O)F.N=CN
barrier: 1.57 eV
reaction energy: +1.47 eV

reactant: CC(C)(C(=O)F)C(N)N
product: CC1(C)[C@H](N)N[C@@]1(O)F
barrier: 2.34 eV
reaction energy: +0.71 eV

reactant: CC(C)(C(=O)F)C(N)N
product: CC(C)(C=N)C(=O)F.N
barrier: 2.43 eV
reaction energy: +0.66 eV

reactant: CC(C)(C(=O)F)C(N)N
product: CC(C)(C=O)C(=N)N.F
barrier: 2.57 eV
reaction energy: +0.73 eV

reactant: CC(C)(C(=O)F)C(N)N
product: CC(C)(F)C(N)N.[C-]#[O+]
barrier: 3.81 eV
reaction energy: +0.63 eV

reactant: CC(C)(C(=O)F)C(N)N
product: C=C(C)C(N)N.O=CF
barrier: 4.23 eV
reaction energy: +1.36 eV

reactant: CC(C)(C(=O)F)C(N)N
product: CC(=C=O)C(N)N.CF
barrier: 4.86 eV
reaction energy: +2.07 eV

reactant: CC1=CC(C)SC1
product: C=C(C)CC(C)=S
barrier: 2.88 eV
reaction energy: +0.67 eV

reactant: CC1=CC(C)SC1
product: C=C(C)C(C)C=S
barrier: 3.26 eV
reaction energy: +0.87 eV

reactant: CC1=CC(C)SC1
product: C.Cc1ccsc1
barrier: 3.38 eV
reaction energy: +0.05 eV